Lowest calculated barriers found (electronic energies, gas phase; machine-learned potential, ±0.7 kcal/mol)

{
 "reactant": "C=C=C(C)C(=C=NC)CC",
 "reactions_kcal_mol": [
  {
   "product": "C#C/C(C)=C(\\C=N/C)CC",
   "reaction_energy": -0.8,
   "barrier": 47.4,
   "type": "[1,5] hydrogen shift"
  },
  {
   "product": "C=C/C(C)=C(\\[C]N=C)CC",
   "reaction_energy": 8.9,
   "barrier": 56.0,
   "type": "[1,6] hydrogen shift"
  },
  {
   "product": "C=C/C(C)=C(/CC)C1=NC1",
   "reaction_energy": -6.2,
   "barrier": 61.8
  }
 ]
}